[1,3] hydrogen shift, calculated barrier and reaction energy (gas phase, electronic energies; closed-shell steps only)

barrier, reaction energy in kJ/mol
- CC1=C=CC(Cl)=C1S → C=C1C=CC(Cl)=C1S: 132 ± 9, -284 ± 9
- C#CCN(N)/C(P)=C(/C)N → C#CCN(N)C(=P)C(C)N: 228 ± 3, +6 ± 3
- CN/C(S)=C\C(N)=C=O → C[NH2+]/C([S-])=C\C(N)=C=O: 126 ± 3, +57 ± 3
- NC1=CN=C=C1O → NC1=CN=CC1=O: 91 ± 9, -292 ± 9
- C=N[C@@](NC)([SiH2]C)[C@H](C)O → C=NC([NH2+]C)([SiH2]C)[C-](C)O: 295 ± 3, +283 ± 3
- CC(=N)[C@@](N)(F)[C@H]1N[C@H]1C → C=C(N)[C@@](N)(F)[C@H]1N[C@H]1C: 382 ± 3, +12 ± 3